Computed reactions, easiest found (electronic energies, gas phase; closed-shell steps only; from a machine-learned potential)

NN1[C@@H](Cl)C2=CC=N[C@@]21Cl
1. [NH2+]=NC1(Cl)[N-]C=C/C1=C/Cl; ΔE +11 ± 9 kJ/mol; activation energy 82 ± 3 kJ/mol
2. NN1C2=NC=C[C@@]2(Cl)[C@@H]1Cl; ΔE -20 ± 3 kJ/mol; activation energy 116 ± 3 kJ/mol


CC(=O)C#CC1=CC1
1. CC1=C=C=C2CC2O1; ΔE +198 ± 1 kJ/mol; activation energy 249 ± 1 kJ/mol
2. CC(=O)C1=C=C=CC1; ΔE +93 ± 8 kJ/mol; activation energy 270 ± 1 kJ/mol
3. CC(O)=C=C1C2=CC12; ΔE +169 ± 1 kJ/mol; activation energy 300 ± 1 kJ/mol
4. O=C1CC1=C=C1CC1; ΔE +66 ± 1 kJ/mol; activation energy 310 ± 2 kJ/mol
5. CC(=O)C=C=C1C=C1; ΔE +11 ± 1 kJ/mol; activation energy 333 ± 1 kJ/mol


CNC(C)(Br)C1=NCN1
1. C=NC(=N)C(C)(Br)NC; ΔE -44 ± 3 kJ/mol; activation energy 129 ± 3 kJ/mol
2. CNC1(C)NCN=C1Br; ΔE -60 ± 3 kJ/mol; activation energy 285 ± 3 kJ/mol
3. C[NH2+]C(C)(Br)C1=N[CH-]N1; ΔE +254 ± 3 kJ/mol; activation energy 320 ± 3 kJ/mol


C=CC1=C(F)NCN1
1. C=C[C-]([NH+]=C)C(=N)F; ΔE +45 ± 3 kJ/mol; activation energy 123 ± 2 kJ/mol
2. FC12CC=C1NCN2; ΔE +74 ± 2 kJ/mol; activation energy 214 ± 2 kJ/mol
3. C=C[C-]1[NH2+]CN=C1F; ΔE +94 ± 2 kJ/mol; activation energy 250 ± 2 kJ/mol
4. C/C=C1\NCN=C1F; ΔE -78 ± 2 kJ/mol; activation energy 324 ± 2 kJ/mol